Calculated reactions, lowest barriers found (electronic energies, gas phase; products apart; machine-learned potential, ±0.03 eV)

# C=C(Cl)C(C)(N)C(=N)O
  C=C(Cl)C(C)(N)C(N)=O   barrier 1.53 eV, reaction energy -0.55 eV  ([1,3] hydrogen shift)
  C/C(N)=C(/C)Cl.N=C=O   barrier 2.00 eV, reaction energy 0.00 eV  (loss of isocyanic acid)
  C[C@]1(C(N)=O)N[C@]1(C)Cl   barrier 2.44 eV, reaction energy -0.30 eV
  C=C(Cl)C(C)(N)C#N.O   barrier 2.92 eV, reaction energy 0.54 eV  (loss of water)
  C#CC(C)(N)C(=N)O.Cl   barrier 3.47 eV, reaction energy 1.42 eV  (loss of hydrogen chloride)

# C=C(C)C1C=COCO1
  C=C(C)/C=C/C=O.C=O   barrier 1.45 eV, reaction energy 0.56 eV  (retro-[4+2] cycloaddition)
  C#CC.C1=COCOC1   barrier 3.34 eV, reaction energy 1.67 eV
  C#CC(OCO)C(=C)C   barrier 4.68 eV, reaction energy 1.26 eV